Addition, calculated reaction energy and barrier (gas phase, electronic energies; relative to separate molecules; closed-shell steps only)

reaction energy, barrier in kcal/mol
C=CN(C)C.COC(=O)CC#N → COC(=O)C=C=NC(C)N(C)C: -2 ± 1, 21 ± 1
CC(=S)SN.O=C1CNSC1 → CC(SN)SOC1=CNSC1: 16 ± 1, 37 ± 1
C1=CCC=C1.COC(=O)CCCl → COC(=O)C[C@@H](Cl)[C@@H]1C=CCC1: -21 ± 1, 56 ± 1
COCCOC(C)=O.P → COCCOC(C)OP: 1 ± 1, 72 ± 1
C1=CCC=C1.COCOC(C)=O → COCO[C@@](C)(O)[C@H]1C=C=CC1: 68 ± 2, 103 ± 1
C1=CCC=C1.COC(=O)CCF → COC(=O)C[C@@H](F)[C@@H]1C=CCC1: -23 ± 1, 55 ± 1
C=P.CCCC(=O)OC → CC/C=C(/OC)OPC: -8 ± 1, 30 ± 1
COC(=O)CCF.[SiH4] → COC(CCF)O[SiH3]: -23 ± 1, 42 ± 1
CC(=O)OCc1ccc(F)cc1.[SiH4] → CC(=O)OC[C@]1([SiH3])C=C[C@H](F)C=C1: 5 ± 1, 50 ± 1
C=P.CC(=O)OCC(C)C → CPCC(=O)OCC(C)C: -29 ± 1, 47 ± 2
COC(=O)Cc1ccccc1.S → COC(=O)CC1=CC=CC(S)C1: 11 ± 1, 59 ± 1
Br.C=C(C)COC(C)=O → CC(=O)OCC(C)(C)Br: -23 ± 1, 27 ± 1
COC(=O)CC(C)C.O=CO → COC(O)(CC(C)C)OC=O: 5 ± 1, 14 ± 1
COC(=O)CC(N)=O.CP(C)C → COC(O)(CC(N)=O)CP(C)C: 4 ± 1, 80 ± 1
CCO.COC(=O)CN → CCOC(O)(CN)OC: 0 ± 1, 37 ± 1
C=CSCCF.CB1CC(=O)C1 → CB1C=C(OCCSCCF)C1: -13 ± 1, 40 ± 1
C=CS/C=C\S.F/C(S)=C1\CN1 → C=CS[C@@H](C=S)[C@]1([C@H](F)S)CN1: -38 ± 1, 24 ± 1
C#CCC(=O)OC.C=P → COC(=O)C=C=CPC: -36 ± 1, 13 ± 1
CC(=O)OCS.Oc1ccccc1 → C=C(OCS)O[C@@H]1C=CC=C[C@H]1O: 54 ± 1, 76 ± 1
BO.CC(=O)OC[SiH3] → [BH3-][OH+][SiH2]COC(C)=O: -2 ± 1, 16 ± 1
C=C(C)COC(C)=O.F → CC(=O)OCC(C)(C)F: -18 ± 1, 43 ± 1
COC(=O)CS(C)=O.F → COC(O)(F)CS(C)=O: -3 ± 1, 35 ± 1
CCC(=O)OC.[SiH4] → CCC(OC)O[SiH3]: -23 ± 1, 38 ± 1
C1=C2CN2OC1.C1=NOPC1 → C1=CN(C23CCON2C3)OP1: -44 ± 1, 24 ± 1
C#CC(=N)C=O.OSC1CO1 → C#CC(=N)[C@@H](O)OS[C@H]1CO1: -15 ± 1, 34 ± 1